Calculated reactions, lowest barriers found (electronic energies, gas phase; products apart; closed-shell steps only; ±0.03 eV)

C=CC(OC(C)=N)OC(C)=O

| product | barrier (eV) | reaction energy (eV) | kind |
|---|---|---|---|
| C=CC(O)OC(C)=O.CC#N | 2.57 | 0.25 |  |
| C=C1O[C@@H](OC(C)=N)[C@@H](C)O1 | 2.85 | 0.53 |  |
| C=C1OCCC(OC(C)=N)O1 | 3.27 | 0.68 |  |
| C=CC(OC(=C)O)OC(C)=N | 3.32 | 0.96 | [1,3] hydrogen shift |
| CC(=O)O[C@@H]1OC(C)=N[C@H]1C | 3.42 | -0.90 |  |

C=CC(OC(C)=N)S(C)=O

| product | barrier (eV) | reaction energy (eV) | kind |
|---|---|---|---|
| CSOC/C=C\OC(C)=N | 0.97 | 0.08 | [2,3] sigmatropic shift |
| C=CC1OC(C)(N)O[S+]1[CH2-] | 2.15 | 0.76 |  |
| C=CC(OC(C)=N)[S+]([CH2-])O | 2.22 | 1.21 | [1,3] hydrogen shift |
| C=CC(OC(=C)N)S(C)=O | 2.39 | 0.43 |  |

C=CC(O)OC(C)=N

| product | barrier (eV) | reaction energy (eV) | kind |
|---|---|---|---|
| C=CC=O.CC(N)=O | 0.69 | -0.01 |  |
| CC(=O)NC/C=C/O | 1.90 | -0.43 | [3,3] sigmatropic shift |
| C=CC=O.CC#N.O | 2.15 | 0.81 |  |
| C=CC=O.CC(=N)O | 2.30 | 0.45 |  |
| CC1=N[C@@H](C)[C@@H](O)O1 | 2.45 | -0.68 |  |
| C=CC(O)OC(=C)N | 3.16 | 0.68 | [1,3] hydrogen shift |
| CC1=N[C@@H](C)[C@H](O)O1 | 3.56 | -0.73 |  |
| C=C.CC(=N)OC=O | 3.83 | 0.58 | loss of ethylene |

C=CC(OC(C)=N)C(=O)O

| product | barrier (eV) | reaction energy (eV) | kind |
|---|---|---|---|
| C/C=C/OC(C)=N.O=C=O | 1.91 | -0.35 | loss of carbon dioxide |
| C=CC1OC(C)=NC1(O)O | 1.97 | 0.11 |  |
| C=CCOC(C)=N.O=C=O | 3.27 | -0.24 | loss of carbon dioxide |

C=CCOC(C)=N

| product | barrier (eV) | reaction energy (eV) | kind |
|---|---|---|---|
| C=CCNC(C)=O | 1.70 | -0.70 | [3,3] sigmatropic shift |
| C=CCO.CC#N | 2.75 | 0.47 |  |
| C=C=C.CC(N)=O | 2.90 | 0.59 |  |
| CC1=NC(C)CO1 | 3.26 | -0.78 |  |
| C=C=N.C=CCO | 3.59 | 1.68 |  |

C=CC(CCO)OC(C)=N

| product | barrier (eV) | reaction energy (eV) | kind |
|---|---|---|---|
| CC(=O)NC/C=C\CCO | 1.85 | -0.58 | [3,3] sigmatropic shift |
| C=C/C=C\CO.CC(N)=O | 2.41 | 0.18 |  |
| CC1=N[C@@H](C)[C@@H](CCO)O1 | 2.47 | -0.70 |  |
| CC(=N)O[C@@H]1CCO[C@H]1C | 2.69 | -0.46 |  |
| C/C=C/OC(C)=N.C=CO | 2.79 | 0.95 |  |
| C=CC(O)CCO.CC#N | 2.97 | 0.53 |  |
| CC(=N)OC1CCOCC1 | 3.15 | -0.56 |  |
| C=CC(C)OC(C)=N.C=O | 4.30 | 0.88 | loss of formaldehyde |

C=CC(OC(C)=N)P(C)C

| product | barrier (eV) | reaction energy (eV) | kind |
|---|---|---|---|
| CC(=O)NC/C=C/P(C)C | 1.83 | -0.80 | [3,3] sigmatropic shift |
| C=CC=O.CC#N.CPC | 2.27 | 1.04 |  |
| CC1=N[C@@H](C)[C@H](P(C)C)O1 | 2.42 | -0.89 |  |
| C=CC(O)P(C)C.CC#N | 2.66 | 0.43 |  |

C=CC(OC(C)=N)c1ccco1

| product | barrier (eV) | reaction energy (eV) | kind |
|---|---|---|---|
| CC(=O)NC/C=C/c1ccco1 | 1.59 | -0.92 | [3,3] sigmatropic shift |
| C=CC(O)c1ccco1.CC#N | 2.71 | 0.43 |  |
| C=C[C@@H]1OC(=C)N[C@]12CC=CO2 | 3.06 | 0.45 |  |
| CC1=N[C@@H](C)[C@H](c2ccco2)O1 | 3.25 | -0.87 |  |
| C=C[C@@H]1OC(=C)N[C@@H]2C=CO[C@@H]12 | 3.57 | 1.19 |  |
| C/C=C(/OC(C)=N)c1ccco1 | 3.63 | -0.15 | [1,3] hydrogen shift |
| C.C=CC(OC#N)c1ccco1 | 4.69 | 1.08 | loss of methane |